Calculated reactions, lowest barriers found (gas phase, no zero-point energy; relative to separate molecules; ±0.9 kcal/mol)

C=NCC#CN.N/C(S)=C1\CO1

| product | reaction energy (kcal/mol) | barrier (kcal/mol) |
|---|---|---|
| C=NC/C(=C\N)C1(C(N)=S)CO1 | -75.8 | 24.4 |